Computed reactions, easiest found (electronic energies, gas phase; products apart; machine-learned potential, ±0.5 kcal/mol)

reaction, barrier, reaction energy (kcal/mol)
C#CC(=N)F -> C#CC#N.F | 54 | 1
C#CC(=N)F -> N=C=C=CF | 64 | 12
C#CC(=N)F -> N=C1C=C1F | 67 | 27
C#CC(=N)F -> C=C1N=C1F | 90 | 24
C#CC(=N)F -> C#C.N#CF | 107 | 34